Calculated reactions (gas phase, electronic energies; relative to separate molecules; closed-shell steps only; from a machine-learned potential)

C[C@@H](P)[C:2]([C@H](C)[NH2:1])=[NH:3]>>C[C@@H](P)[C@@:2]1([NH2:3])[C@H](C)[NH:1]1
broken N1-H4; formed N1-C2, N3-H4
barrier 247 ± 2 kJ/mol

C[C@@H](P)C(=N)[C@H:2]([CH3:1])[NH2:3]>>CC(P)C(=N)[CH:2]=[CH2:1].[NH3:3]
broken C1-H4, C2-N3; formed N3-H4
barrier 286 ± 2 kJ/mol

C[C@H](N)[C:1]([C@@H](C)[PH2:3])=[NH:2]>>C[C@H](N)[C@:1]1([NH2:2])[C@@H](C)[PH:3]1
broken P3-H4; formed C1-P3, N2-H4
barrier 303 ± 2 kJ/mol

C[C@@H](P)[C:2]([C@H:1](C)N)=[NH:3]>>CC(P)[C:2]#[N:3].C[CH2:1]N
broken C1-C2, N3-H4; formed C1-H4
barrier 407 ± 9 kJ/mol

C[C@H](N)[C:1](=[NH:2])[C@@H:3](C)P>>CC(N)[C:1]#[N:2].C[CH2:3]P
broken C1-C3, N2-H4; formed C3-H4
barrier 414 ± 2 kJ/mol

CC(Cl)CC[PH2:1].N#C[N:2]1[O:3][O:4]1>>CC(Cl)CC[PH2:1]=[O:3].N#C[N:2]=[O:4]
broken N2-O3, O3-O4; formed P1-O3
barrier 14 ± 3 kJ/mol

CB(NS)[C:1](F)([OH:2])[OH:3]>>CB(NS)[C:1](F)=[O:2].[OH2:3]
broken C1-O3, O2-H4; formed O3-H4
barrier 182 ± 2 kJ/mol

OC(O)(F)[B:2](N[SH:3])[CH3:1]>>OC(O)(F)[B:2]1N[S:3]1.[CH4:1]
broken C1-B2, S3-H4; formed C1-H4, B2-S3
barrier 236 ± 2 kJ/mol

C[B:1](N[SH:2])C(O)(O)F>>C[BH-:1]([NH+]=[S:2])C(O)(O)F
broken S2-H3; formed B1-H3
barrier 327 ± 9 kJ/mol

C[B:1](NS)[C:2](O)(F)[OH:3]>>C[BH:1]NS.O[C:2](F)=[O:3]
broken B1-C2, O3-H4; formed B1-H4
barrier 365 ± 2 kJ/mol

C1=CN=[C:2]=C1.C1=NOC12C[PH:1]2>>C1=C[C@H:2]([P:1]2C[C@@]23C=NO3)N=C1
broken P1-H3; formed P1-C2, H3-C2
barrier 49 ± 9 kJ/mol

C1=CN=[C:2]=C1.C1=NOC12C[PH:1]2>>C1=C[C@@H:2]([P:1]2C[C@@]23C=NO3)N=C1
broken P1-H3; formed P1-C2, H3-C2
barrier 56 ± 9 kJ/mol

CC(C)=C(C)/C(C=[CH2:1])=C/[NH2:2]>>CC(C)=C(C)/C(C=[NH:2])=C/[CH3:1]
broken N2-H3; formed C1-H3
barrier 129 ± 3 kJ/mol

CO[C@H:1]([NH2:2])[S:3][C@@H](C)O>>CC(O)[SH:3].CO[CH:1]=[NH:2]
broken C1-S3, N2-H4; formed S3-H4
barrier 148 ± 2 kJ/mol

CO[C@H](N)[S:1][C@@H:2](C)[OH:3]>>COC(N)[SH:1].C[CH:2]=[O:3]
broken S1-C2, O3-H4; formed S1-H4
barrier 211 ± 2 kJ/mol

C[C@@H](O)S[C@H:2]([O:1]C)[NH2:3]>>CC(O)S[CH:2]=[NH:3].C[OH:1]
broken O1-C2, N3-H4; formed O1-H4
barrier 252 ± 2 kJ/mol

CC(=[CH2:1])[CH:2](Cl)[C:3](C)(C)N=[O:4]>>C/C([CH2:1][O:4]N=[C:3](C)C)=[CH:2]/Cl
broken C2-C3; formed C1-O4
barrier 149 ± 3 kJ/mol

CC(C)(C(Cl)C(=[CH2:1])[CH3:2])[N:3]=[O:4]>>CC1(C)C(Cl)C(=[CH2:2])[CH2:1][O:4][NH:3]1
broken C2-H5; formed C1-O4, N3-H5
barrier 160 ± 3 kJ/mol

CC(=[CH2:1])[CH:2](Cl)[C:3](C)(N=O)[CH3:4]>>CC([CH3:1])=[CH:2]Cl.C[C:3](N=O)=[CH2:4]
broken C2-C3, C4-H5; formed C1-H5
barrier 225 ± 3 kJ/mol

CC(N=O)(C(Cl)[C:2](C)=[CH2:1])[CH3:3]>>C[C@]1(N=O)[C@H](Cl)[C:2](C)([CH3:1])[CH2:3]1
broken C3-H4; formed C1-H4, C2-C3
barrier 415 ± 3 kJ/mol

CC(N=O)(C(Cl)[C:2](C)=[CH2:1])[CH3:3]>>C[C@]1(N=O)[C@H](Cl)[C@H:2](C)[CH2:1][CH2:3]1
broken C3-H4; formed C1-C3, C2-H4
barrier 422 ± 3 kJ/mol

CC(=S)N[CH:4]=[CH2:3].C[C:1](S)=C(N)[NH2:2]>>CC(=S)N[C@@H:4]([C@@:1](C)(S)C(N)=[NH:2])[CH3:3]
broken N2-H5; formed C1-C4, H5-C3
barrier 123 ± 4 kJ/mol

C=CN[C:3](C)=[S:4].N[C:2](N)=C(S)[CH3:1]>>C=CN[CH:3](C)[S:4][C:2](N)(N)C(S)=[CH2:1]
broken C1-H5; formed C2-S4, H5-C3
barrier 143 ± 4 kJ/mol

CCOC(=C=[CH:1]C)C(C=S)=[S:2]>>CCO/C(C#[C:1]C)=C(\C=S)[SH:2]
broken C1-H3; formed S2-H3
barrier 134 ± 3 kJ/mol

CCC(=[CH2:1])[CH:2](CS)[O:3][NH2:4]>>CC/C([CH3:1])=[CH:2]/CS.[O:3]=[NH:4]
broken C2-O3, N4-H5; formed C1-H5
barrier 192 ± 3 kJ/mol

CC[C:2](C(C[SH:3])ON)=[CH2:1]>>CC[C@@:2]1([CH3:1])[C@@H](ON)C[S:3]1
broken S3-H4; formed C1-H4, C2-S3
barrier 219 ± 9 kJ/mol

C=C(CC)[CH:1](ON)[CH2:2][SH:3]>>C=C(CC)[C:1](ON)=[CH2:2].[SH2:3]
broken C1-H4, C2-S3; formed S3-H4
barrier 322 ± 3 kJ/mol

CNC[SiH2:3]C.C[P:1]1CC[C:2]1=O>>CNC[SiH:3](C)[C:2](=O)CC[PH:1]C
broken P1-C2, Si3-H4; formed P1-H4, C2-Si3
barrier 189 ± 3 kJ/mol

CP1C[CH2:1][C:2]1=O.C[SiH2]C[NH:3]C>>C[SiH2]C[N:3](C)[C:2](=O)P(C)C[CH3:1]
broken C1-C2, N3-H4; formed C1-H4, C2-N3
barrier 196 ± 3 kJ/mol

CC1CC[CH2:1][N:2](N)[S:3]1>>CC(CC/[CH:1]=[N:2]/N)[SH:3]
broken C1-H4, N2-S3; formed S3-H4
barrier 200 ± 9 kJ/mol

CC1CCC[N:1]([NH2:2])[S:3]1>>CC(CCC[N:1]=[NH:2])[SH:3]
broken N1-S3, N2-H4; formed S3-H4
barrier 203 ± 9 kJ/mol

CC1CC[CH2:1][N:2]([NH2:3])S1>>CC1CC[CH:1]=[N:2]S1.[NH3:3]
broken C1-H4, N2-N3; formed N3-H4
barrier 308 ± 2 kJ/mol

CC1C[CH2:1][CH2:2][N:3]([NH2:4])S1>>CC(C[CH2:1][NH2:4])S[N:3]=[CH2:2]
broken C1-C2, N3-N4; formed C1-N4
barrier 431 ± 9 kJ/mol